Loss of isocyanic acid, calculated (electronic energies, gas phase; products apart; closed-shell steps only)

barrier, reaction energy in kJ/mol
N#COCN → C=N.N=C=O: 57 ± 2, -9 ± 1
C[C@@]1(Cl)CC[C@@H]1OC#N → CC1(Cl)C=CC1.N=C=O: 161 ± 3, -16 ± 3
NC(=O)C(O)C(=O)CO → N=C=O.O/C=C(/O)CO: 206 ± 3, 152 ± 3
C[C@@H]1OC[C@H](N=C=O)O1 → CC1OC=CO1.N=C=O: 254 ± 3, 91 ± 3
CN(N=C=O)C1CN1 → C=NC1CN1.N=C=O: 262 ± 9, -62 ± 2
N=C(O)CSS → CSS.N=C=O: 355 ± 2, 19 ± 2